Calculated start, saddle point and product (gas phase, no zero-point energy; ±1.4 kcal/mol)

CC[C@@]1(N)C[C@@]1(C)CCl → CCC(=N)C(C)(C)CCl

Reactant (Å):
C -0.22 -1.85 2.05
C 0.19 -1.43 0.65
C -0.37 -0.07 0.28
N -1.81 -0.09 0.30
C 0.41 1.16 0.70
C 0.30 0.78 -0.77
C -0.53 1.65 -1.68
C 1.56 0.28 -1.42
Cl 1.21 -0.88 -2.74
H -1.30 -1.96 2.14
H 0.12 -1.12 2.79
H 0.23 -2.82 2.31
H 1.28 -1.42 0.59
H -0.17 -2.16 -0.08
H -2.15 -0.06 1.26
H -2.21 0.71 -0.18
H 1.36 1.01 1.20
H -0.15 2.02 1.02
H -1.00 1.07 -2.46
H -1.30 2.19 -1.13
H 0.11 2.40 -2.15
H 2.10 1.11 -1.88
H 2.22 -0.23 -0.73

Transition state (Å), 58.3 kcal/mol above it:
C -0.48 -2.31 1.66
C -0.04 -1.59 0.39
C -0.44 -0.15 0.29
N -1.48 0.23 0.98
C 0.57 2.01 0.46
C 0.30 0.91 -0.51
C -0.62 1.37 -1.65
C 1.62 0.43 -1.08
Cl 1.52 -0.95 -2.30
H -1.56 -2.41 1.74
H -0.11 -1.79 2.55
H -0.07 -3.32 1.67
H 1.04 -1.65 0.28
H -0.44 -2.09 -0.50
H -2.04 -0.40 1.52
H -1.57 1.24 1.08
H 1.41 1.88 1.12
H 0.38 3.02 0.10
H -0.86 0.56 -2.33
H -1.53 1.80 -1.25
H -0.09 2.15 -2.20
H 2.06 1.25 -1.63
H 2.30 0.10 -0.31

Product (Å), at -12.8 kcal/mol:
C -0.66 -2.56 1.37
C -0.00 -1.61 0.38
C -0.43 -0.17 0.51
N -1.34 0.25 1.30
C 0.45 2.17 0.41
C 0.20 0.89 -0.41
C -0.80 1.21 -1.53
C 1.56 0.51 -0.98
Cl 1.55 -0.71 -2.30
H -1.74 -2.60 1.23
H -0.46 -2.26 2.40
H -0.27 -3.56 1.23
H 1.08 -1.66 0.48
H -0.20 -1.93 -0.64
H -1.73 -0.53 1.84
H -0.47 2.48 0.89
H 1.20 1.99 1.18
H 0.81 2.96 -0.24
H -1.05 0.32 -2.10
H -1.71 1.61 -1.09
H -0.38 1.94 -2.21
H 2.01 1.39 -1.43
H 2.23 0.13 -0.21

Bond lengths, start to saddle to product (Å; atoms in order): C3-C5 1.52, 2.39, 2.50; N4-H16 1.01, 1.02, 2.44; C5-H16 2.80, 2.36, 1.09